Isomers by computed energy, kcal/mol (gas phase, no zero-point energy; best shapes found; from a machine-learned potential)

C/N=C/C(C)=C\C#N  0.0
CN(C)C=C=CC#N  29.8 ± 0.6
C=[N+](C)[CH-]/C=C\C#N  32.2 ± 0.6
CN(C)[C]/C=C\C#N  40.2 ± 0.6

C[C@]12C[C@@]1(C#N)OCS2  0.0
C=C1CC(=C=N)OCS1  20.4 ± 0.6
CC1=CC1(C#N)OCS  31.4 ± 0.7
CC1(SCO)C=C1C#N  31.5 ± 0.6

C[C@H]1CN[C@H](N)C1(C)C  0.0
C[C@H]1CN[C@@H](C)[C@]1(C)N  1.0 ± 0.6
CC(C)C(C)C/N=C\N  4.5 ± 0.6
CC(CN)C(C)(C)C=N  11.3 ± 0.6
C=CC(C)(C)C(N)NC  19.1 ± 0.6

N#Cc1ccc(/C=C/C=N)cc1  0.0
N#Cc1ccc(C=C=CN)cc1  17.5 ± 0.8
N#Cc1ccc(/C=C\[C]N)cc1  35.2 ± 0.8

CCO/C(C)=C/C=O  0.0
C=C(CC=O)OCC  6.7 ± 0.3
CCOC1C=CCO1  7.1 ± 0.3
CCOC1C=COC1  11.0 ± 0.3
CCOC/C=C\C=O  12.8 ± 0.3

CN1C=CC(CCO)C1  0.0
CN(C)C1C=CCCO1  3.6 ± 0.7
CN(C)CC1=CCCO1  7.3 ± 0.7
CN(C)C=C=CCCO  28.7 ± 0.6
C[NH+](C)/C=[C-]\C=C\CO  77.9 ± 0.6